[R]C(Cl)CO (loss of water): computed barriers for 39 substituents R (gas phase, no zero-point energy; products apart; closed-shell steps only; lowest routes found; from a machine-learned potential)

R = 4-chlorophenyl: OCC(Cl)c1ccc(Cl)cc1 → C=C(Cl)c1ccc(Cl)cc1.O

barrier, reaction energy (kcal/mol)
- methylsulfonyl  61.2 ± 0.6  15.3 ± 0.6
- acetyl  63.6 ± 0.5  13.1 ± 0.5
- dihydroxyboryl  64.2 ± 0.5  14.2 ± 0.5
- methoxycarbonyl  65.3 ± 0.6  13.5 ± 0.6
- cyano  65.8 ± 0.4  12.1 ± 0.4
- trimethylsilyl  67.4 ± 0.6  10.8 ± 0.6
- dimethylphosphino  67.7 ± 0.5  11.7 ± 0.5
- trifluoromethyl  68.9 ± 0.6  14.6 ± 0.6
- ethynyl  69.2 ± 0.4  11.5 ± 0.4
- 4-cyanophenyl  70.1 ± 0.8  11.6 ± 0.8
- difluoromethyl  70.1 ± 0.5  15.0 ± 0.5
- oxiranyl  71.8 ± 0.5  12.0 ± 0.5
- cyanomethyl  72.0 ± 0.5  12.8 ± 0.5
- chloromethyl  72.5 ± 0.4  14.4 ± 0.4
- 2-hydroxyethyl  73.1 ± 0.5  11.8 ± 0.5
- hydroxymethyl  73.7 ± 0.4  14.0 ± 0.4
- isopropenyl  73.7 ± 0.5  9.8 ± 0.5
- H  73.8 ± 0.3  14.3 ± 0.3
- fluoromethyl  74.0 ± 0.4  13.8 ± 0.4
- tert-butyl  74.1 ± 0.6  12.1 ± 0.6
- 4-methylphenyl  74.3 ± 0.8  11.8 ± 0.8
- aminomethyl  74.3 ± 0.4  13.8 ± 0.4
- isopropyl  74.5 ± 0.5  12.2 ± 0.5
- cyclopropyl  74.5 ± 0.5  13.4 ± 0.5
- 4-chlorophenyl  74.8 ± 0.8  11.7 ± 0.8
- bromo  74.9 ± 0.3  15.5 ± 0.3
- 4-fluorophenyl  75.0 ± 0.8  11.7 ± 0.8
- benzyl  75.1 ± 0.8  12.5 ± 0.8
- ethyl  75.4 ± 0.4  13.0 ± 0.4
- trifluoromethoxy  75.4 ± 0.6  16.7 ± 0.6
- carboxymethyl  75.5 ± 0.6  14.7 ± 0.6
- propargyl  75.5 ± 0.5  12.6 ± 0.5
- chloro  75.6 ± 0.3  14.9 ± 0.3
- methyl  75.9 ± 0.3  12.9 ± 0.3
- dimethylamino  76.9 ± 0.5  15.2 ± 0.5
- amino  78.6 ± 0.3  14.8 ± 0.3
- methoxy  79.8 ± 0.4  14.5 ± 0.4
- hydroxy  80.0 ± 0.3  13.4 ± 0.3
- fluoro  80.7 ± 0.4  15.4 ± 0.3